Loss of methanethiol: 7 computed examples (gas phase, no zero-point energy; products apart; closed-shell steps only; ±3 kJ/mol)

reaction energy in kJ/mol
CS[C@H](O)[C@H](C)C(=O)F | CC(C=O)C(=O)F.CS | 71
C=C[C@](C)(NCl)[C@H](O)SC | C=CC(C)(C=O)NCl.CS | 70
CS[C@H](O)[C@H](C)C(=O)F | C/C(=C/O)C(=O)F.CS | 52
[BH3-][NH+](CC(=O)SC)C(C)=O | CS.[BH3-][NH+](C=C=O)C(C)=O | 193
CSCCC(C)N | C=CC(C)N.CS | 97
C=C(SC)C(C)CCF | C=C=C(C)CCF.CS | 152
C[Si](C)(Cl)CS | C=[Si](C)Cl.CS | 243